Computed reactions, easiest found (gas phase, no zero-point energy; reactants and products apart; closed-shell steps only; from a machine-learned potential)

{
  "reactant": "O=C=CC(F)=S.S=C(Cl)ON1OS1",
  "reactions_ev": [
    {
      "product": "O=C=CC(F)(SC(=O)Cl)SN1OS1",
      "reaction_energy": -1.8,
      "barrier": 0.73,
      "error": 0.04
    },
    {
      "product": "O=C1C=C(F)SSC1(Cl)ON1OS1",
      "reaction_energy": -1.06,
      "barrier": 0.97,
      "error": 0.04,
      "type": "[4+2] cycloaddition"
    }
  ]
}

---

{
  "reactant": "C=N[C@H]1CCC[C@](C)(O)S1",
  "reactions_ev": [
    {
      "product": "C=NC(S)CCCC(C)=O",
      "reaction_energy": 0.37,
      "barrier": 2.07,
      "error": 0.03
    },
    {
      "product": "C=NC(S)CCCC(=C)O",
      "reaction_energy": 0.86,
      "barrier": 2.8,
      "error": 0.03
    },
    {
      "product": "C=NC1CCC=C(C)S1.O",
      "reaction_energy": 0.58,
      "barrier": 3.04,
      "error": 0.03,
      "type": "loss of water"
    },
    {
      "product": "C=NC1CCCC(=C)S1.O",
      "reaction_energy": 0.71,
      "barrier": 3.45,
      "error": 0.03,
      "type": "loss of water"
    },
    {
      "product": "C=NC(CCC)SC(C)=O",
      "reaction_energy": 0.06,
      "barrier": 3.85,
      "error": 0.03
    },
    {
      "product": "C.C=NC1CCCC(=O)S1",
      "reaction_energy": 0.32,
      "barrier": 3.94,
      "error": 0.03,
      "type": "loss of methane"
    }
  ]
}

---

{
  "reactant": "C[C@H](F)[C@H](N)OCN",
  "reactions_ev": [
    {
      "product": "CC(F)C=N.NCO",
      "reaction_energy": 0.78,
      "barrier": 2.46,
      "error": 0.02
    },
    {
      "product": "CC(F)C=O.NCN",
      "reaction_energy": 0.7,
      "barrier": 2.51,
      "error": 0.02
    },
    {
      "product": "C=N.C[C@H](F)[C@H](N)O",
      "reaction_energy": 0.73,
      "barrier": 2.54,
      "error": 0.02
    },
    {
      "product": "C=CC(N)OCN.F",
      "reaction_energy": 0.87,
      "barrier": 2.67,
      "error": 0.02,
      "type": "loss of hydrogen fluoride"
    },
    {
      "product": "C/C=C(\\N)OCN.F",
      "reaction_energy": 0.57,
      "barrier": 2.88,
      "error": 0.02,
      "type": "loss of hydrogen fluoride"
    },
    {
      "product": "C/C(F)=C\\N.NCO",
      "reaction_energy": 0.92,
      "barrier": 2.94,
      "error": 0.02
    },
    {
      "product": "C/C(F)=C/OCN.N",
      "reaction_energy": 0.96,
      "barrier": 3.77,
      "error": 0.02,
      "type": "loss of ammonia"
    },
    {
      "product": "CCF.N=COCN",
      "reaction_energy": 0.6,
      "barrier": 4.71,
      "error": 0.02
    }
  ]
}

---

{
  "reactant": "C=C=C(N)C#C/N=N\\C",
  "reactions_ev": [
    {
      "product": "C=N/N=C/C1=C(N)C1=C",
      "reaction_energy": -0.88,
      "barrier": 1.97,
      "error": 0.03
    },
    {
      "product": "C#CC(N)=C=C/N=N\\C",
      "reaction_energy": 0.0,
      "barrier": 2.19,
      "error": 0.03,
      "type": "[1,5] hydrogen shift"
    },
    {
      "product": "C=C1C(N)=C=C=NN1C",
      "reaction_energy": -0.08,
      "barrier": 2.2,
      "error": 0.03,
      "type": "ring closure (ring of 6)"
    },
    {
      "product": "C=C=C(N)C#CC.N#N",
      "reaction_energy": -2.91,
      "barrier": 3.08,
      "error": 0.04,
      "type": "loss of nitrogen"
    }
  ]
}

---

{
  "reactant": "CP1CCC=N1.CPSCCl",
  "reactions_ev": [
    {
      "product": "CP1CCC(P(C)SCCl)N1",
      "reaction_energy": -0.99,
      "barrier": 1.33,
      "error": 0.03,
      "type": "addition"
    },
    {
      "product": "CCP(C)/N=C\\P(C)SCCl",
      "reaction_energy": -0.21,
      "barrier": 3.22,
      "error": 0.04
    }
  ]
}

---

{
  "reactant": "CN1OC1(C)C(=S)Cl",
  "reactions_ev": [
    {
      "product": "C=NO/C(C)=C(\\S)Cl",
      "reaction_energy": -0.25,
      "barrier": 1.4,
      "error": 0.03
    },
    {
      "product": "CN(C)C(=O)C(=S)Cl",
      "reaction_energy": -2.37,
      "barrier": 1.68,
      "error": 0.09
    },
    {
      "product": "C/C(=C(/[S-])Cl)[N+](C)=O",
      "reaction_energy": -0.49,
      "barrier": 2.06,
      "error": 0.09,
      "type": "ring opening"
    },
    {
      "product": "CN(Cl)C1(C)OC1=S",
      "reaction_energy": -0.25,
      "barrier": 2.07,
      "error": 0.02
    },
    {
      "product": "C=NC(C)(O)C(=S)Cl",
      "reaction_energy": -1.87,
      "barrier": 2.07,
      "error": 0.02
    }
  ]
}

---

{
  "reactant": "C#CN1CC1C(=O)S",
  "reactions_ev": [
    {
      "product": "C#CN1CC1C(O)=S",
      "reaction_energy": 0.05,
      "barrier": 1.41,
      "error": 0.02,
      "type": "[1,3] hydrogen shift"
    },
    {
      "product": "C=C=NCC1SC1=O",
      "reaction_energy": -0.94,
      "barrier": 1.61,
      "error": 0.02
    },
    {
      "product": "O=C=CCN=C=CS",
      "reaction_energy": -0.76,
      "barrier": 1.89,
      "error": 0.03
    },
    {
      "product": "O=C1SC[C]N2CC12",
      "reaction_energy": 0.32,
      "barrier": 1.99,
      "error": 0.03
    },
    {
      "product": "C=C1SC(=O)C2CN12",
      "reaction_energy": -1.82,
      "barrier": 2.33,
      "error": 0.09
    },
    {
      "product": "C=C=N/C=C/C(=O)S",
      "reaction_energy": -1.4,
      "barrier": 3.4,
      "error": 0.09
    }
  ]
}

---

{
  "reactant": "O=C=C(F)C1=C2CN2O1",
  "reactions_ev": [
    {
      "product": "O=C1C(F)=C2ON3CC123",
      "reaction_energy": -0.52,
      "barrier": 0.12,
      "error": 0.03,
      "type": "ring closure (ring of 4)"
    },
    {
      "product": "O=C=C(F)C(=O)C1=NC1",
      "reaction_energy": -3.59,
      "barrier": 0.12,
      "error": 0.03,
      "type": "ring opening"
    }
  ]
}